Computed reactions, easiest found (gas phase, electronic energies; reactants and products apart; closed-shell steps only)

product, barrier, reaction energy (kcal/mol)

# C=C=C(N)C(C)(COC)OC
C=C=C(N)C(=C)COC.CO	65.8 ± 0.8	16.7 ± 0.8

# CCC(N)C(=N)C(Cl)Cl
C=C.N/C=C(\N)C(Cl)Cl	54.9 ± 0.6	25.7 ± 0.6
CCC(N)C(N)=C(Cl)Cl	60.7 ± 0.6	-2.3 ± 0.6
CC[C@H]1N[C@]1(N)C(Cl)Cl	61.0 ± 2.1	10.7 ± 0.6
CC/C(N)=C(\N)C(Cl)Cl	68.0 ± 0.6	-0.8 ± 0.6
C/C=C/C(=N)C(Cl)Cl.N	68.3 ± 0.6	12.8 ± 0.6
CCC(N)C#N.ClCCl	94.0 ± 0.7	6.8 ± 0.6

# C=C(C=S)OO.NC1=CCOS1
N=C1SOCC1CC(=O)C=S.O	5.9 ± 0.8	-88.1 ± 0.8
N[C@]12CC(OO)=CS[C@H]1COS2	15.7 ± 0.9	-41.0 ± 0.8
C=C(C=S)OC1=C(N)SOC1.O	21.7 ± 2.2	-59.8 ± 0.8
C[C@](C=S)(OO)[C@@H]1COSC1=N	30.7 ± 0.8	-31.4 ± 0.8

# C=C(C)C1N=CN1C
C=C(C)/C=N/C=N/C	19.4 ± 0.6	-16.2 ± 0.6
C=C(C)/C=N\C=N\C	23.8 ± 0.6	-10.6 ± 0.6
C#N.C=C(C)/C=N\C	43.7 ± 2.1	0.8 ± 0.6
C=C=C.CN1C=NC1	81.4 ± 0.6	41.6 ± 0.6